Calculated barriers (electronic energies, gas phase; closed-shell steps only)

CNC(C)C[SiH2]OC
* C/C=C\[SiH2]OC.CN, barrier 257 ± 2 kJ/mol
* C=CC[SiH2]OC.CN, barrier 299 ± 2 kJ/mol
* C/C=N\C.CO[SiH2]C, barrier 334 ± 2 kJ/mol
* C.C/N=C/C[SiH2]OC, barrier 353 ± 9 kJ/mol

---

C=C(NCC)O/C=C/[SiH3]
* C#C[SiH3].CCNC(C)=O, barrier 186 ± 3 kJ/mol
* C=C=NCC.O=CC[SiH3], barrier 200 ± 3 kJ/mol
* C=C.CC(=N)O/C=C/[SiH3], barrier 224 ± 3 kJ/mol
* CC/N=C(/C)O/C=C/[SiH3], barrier 254 ± 3 kJ/mol
* C=C=NCC.O/C=C/[SiH3], barrier 269 ± 3 kJ/mol

---

CCON(CC)/C(C)=C/S
* CC/N=C(\C)CS.CC=O, barrier 117 ± 3 kJ/mol
* CC/N=C(/C)CS.CC=O, barrier 132 ± 3 kJ/mol
* CCON(CC)C1(C)CS1, barrier 176 ± 3 kJ/mol
* C=C.CCO/N=C(/C)CS, barrier 220 ± 3 kJ/mol

---

CON(N)OC(C#N)SN
* CON=N.N#CC(O)SN, barrier 78 ± 3 kJ/mol
* CONN.N#CC(=O)SN, barrier 126 ± 3 kJ/mol
* CO.N#CC(ON=N)SN, barrier 145 ± 3 kJ/mol

---

CC[Si@@H]1C[C@@]1(C)CN
* C=C(C)C[SiH](N)CC, barrier 100 ± 2 kJ/mol
* CC[SiH2]C/C(C)=C/N, barrier 204 ± 2 kJ/mol
* CC[SiH](C)/C(C)=C/N, barrier 243 ± 9 kJ/mol
* C=C(CN)[SiH](C)CC, barrier 259 ± 9 kJ/mol
* C/C=[SiH]/CC(C)CN, barrier 291 ± 9 kJ/mol

---

CN/C(=C/N)CC#CO
* CNC1(C=N)C/C1=C\O, barrier 185 ± 3 kJ/mol
* CN/C(=C/N)CC=C=O, barrier 251 ± 3 kJ/mol